Isomers, calculated energies in kJ/mol (gas phase, electronic energies; best shapes found; from a machine-learned potential, ±3 kJ/mol)

CCN(C(N)=O)C(C)O < C[C@@H](O)N1CCO[C@@H]1N < CC(O)N(C=N)CCO < C=CN([C@@H](C)O)[C@@H](N)O < CC(O)NCCOC=N
0, 114, 129, 142, 146

CN[C@@]1(CN)CCC[C@@H]1S < CCC(CN)(NC)C(C)=S < CC[C@@](CN)(NC)[C@H]1CS1 < C=C(S)C(CC)(CN)NC
0, 44, 55, 60